Isomers by computed energy, kcal/mol (electronic energies, gas phase; best shapes found)

isomer,energy
O=[N+]1[BH-]2[SiH2]CC1C2=S,0.0
O=NC1=C(S)B[SiH2]C1,1.7 ± 2.1
O=NC1C[SiH2]BC1=S,13.5 ± 0.6

isomer,energy
CCC1=C(C)C(=S)C1,0.0
C=C(CC)C(C)=C=S,2.7 ± 0.6
CC[C@]12C[C@]1(C)C2=S,19.2 ± 0.6
C=C(CC)C1=C(C)S1,24.2 ± 0.6

isomer,energy
CC/C(C)=C(/C)N[SiH2]C1=CC1,0.0
C/C=C(/C)C(C)(N)[SiH2]C1=CC1,23.2 ± 0.8
CC[C@]1(C)C2(C=C2)[SiH2][C@]1(C)N,28.9 ± 0.8

isomer,energy
CN1CC(F)N=C(F)C1=O,0.0
C=NC(C)/N=C(/F)C(=O)F,22.0 ± 0.7
C/N=C/C=N\C(F)C(=O)F,24.4 ± 0.7
CN1CC1/N=C(/F)C(=O)F,36.3 ± 0.7
CN1C/C1=N\C(F)=C(/O)F,62.9 ± 0.7

isomer,energy
CC(=N)N(O)C(O)(F)C(=O)O,0.0
C[C@H]1NOC(=O)[C@](O)(F)N1O,38.0 ± 0.8
C[C@@H]1N(O)[C@@](O)(F)[C@@]2(O)ON12,57.9 ± 0.8
C[C@H]1NO[C@@]2(O)ON1[C@@]2(O)F,58.7 ± 0.8

isomer,energy
N=CSC=S,0.0
SC1=CSN1,18.3 ± 0.4
S=CC1NS1,19.3 ± 0.4
N1S[C@H]2S[C@@H]12,22.1 ± 0.4